Computed reactant, transition state and product (electronic energies, gas phase; ±0.7 kcal/mol)

C=N[C@@H](ON)C1=C[C@@H](C)O1 → C=NC(ON)C(=O)/C=C/C (ring opening)

Start (Å)
C 0.6 2.4 -0.9
N -0.4 1.6 -1.0
C -0.9 1.0 0.3
O -2.2 0.6 0.2
N -3.0 1.8 0.1
C -0.1 -0.3 0.4
C -0.2 -1.6 0.4
C 1.2 -1.7 0.7
C 2.2 -2.3 -0.3
O 1.2 -0.3 0.8
H 1.0 2.8 -1.8
H 1.1 2.5 0.1
H -0.7 1.6 1.1
H -3.1 1.9 -0.9
H -3.9 1.5 0.4
H -1.0 -2.3 0.1
H 1.4 -2.1 1.8
H 2.0 -1.8 -1.2
H 2.1 -3.3 -0.3
H 3.2 -2.0 0.1

Saddle point (Å), 24.3 kcal/mol above the start
C 0.3 2.6 -1.1
N -0.7 1.8 -1.0
C -0.9 1.1 0.2
O -2.1 0.5 0.2
N -3.1 1.5 0.2
C 0.1 -0.0 0.3
C 0.0 -1.4 0.3
C 1.3 -1.7 0.7
C 2.2 -2.7 0.1
O 1.4 0.3 0.5
H 0.5 3.2 -2.0
H 1.1 2.7 -0.3
H -0.8 1.7 1.1
H -3.3 1.7 -0.8
H -3.9 1.0 0.5
H -0.7 -2.1 -0.1
H 1.6 -1.4 1.8
H 2.7 -2.1 -0.8
H 1.7 -3.5 -0.4
H 3.0 -3.1 0.7

Product (Å), -25.7 kcal/mol from the start
C -0.0 3.0 -0.9
N -0.6 1.9 -1.0
C -0.7 1.2 0.3
O -1.8 0.3 0.3
N -3.0 1.2 0.3
C 0.6 0.4 0.5
C 0.6 -1.0 0.1
C 1.7 -1.8 0.3
C 1.8 -3.2 -0.1
O 1.6 0.9 1.0
H 0.1 3.5 -1.9
H 0.3 3.5 -0.0
H -0.8 1.9 1.2
H -3.2 1.2 -0.7
H -3.6 0.5 0.7
H -0.3 -1.4 -0.3
H 2.5 -1.3 0.8
H 2.6 -3.4 -0.8
H 0.8 -3.6 -0.5
H 2.0 -3.9 0.7

Changing bonds at start, saddle and product (Å; atoms numbered as listed): C8–O10 1.49, 1.99, 2.84